Partners for CC(=O)/C=C/C(C)(C)C: lowest computed barriers found (gas phase, no zero-point energy; relative to separate molecules; ±0.03 eV)

- phosphine → CC(=O)CC(P)C(C)(C)C (barrier 2.04 eV, reaction energy -0.84 eV)
- phosphaethene → C=POC(C)/C=C/C(C)(C)C (barrier 1.66 eV, reaction energy -0.97 eV)
- methylborane → CBC(CC(C)=O)C(C)(C)C (barrier -0.06 eV, reaction energy -1.18 eV)
- methanethiol → CSC(CC(C)=O)C(C)(C)C (barrier 1.73 eV, reaction energy -0.86 eV)
- formic acid → CC(C)(C)/C=C/C(C)(O)OC=O (barrier 0.50 eV, reaction energy -0.24 eV)
- vinyl alcohol → C=C(/C=C/C(C)(C)C)OCCO (barrier 2.23 eV, reaction energy -0.09 eV)